Calculated relative energies of isomers, eV (gas phase, electronic energies; best shapes found)

C=C1C(=N)C(C(=N)F)=C1F < C=C1C(F)=C=C(F)N=C1N < C=C1C(=N)NC(F)=C=C1F < C=CC(F)=C=C(F)NC#N
0.00, 0.60 ± 0.03, 0.63 ± 0.03, 0.74 ± 0.03

C=C1N=C(C)CNO1 < C=C1CNOC(=C)N1 < C=C=NC(=C)CNO < C#C/N=C(\C)CNO < ONC[C-]1CCC#[N+]1
0.00, 0.30 ± 0.03, 1.13 ± 0.02, 1.43 ± 0.02, 2.69 ± 0.09

O=C1[C@@H]2CC[C@@]1(F)C2 < C=C(F)CCC=C=O < C=CCCC(F)=C=O
0.00, 0.28 ± 0.02, 1.05 ± 0.02

C=NCC#CSC(C)=S < C=NC=C=C1SC1(C)S < C=NCC#CSC(=C)S < C=N/C=C\[C]SC(C)=S < C=NC/C=[C-]/[S+]1SC1=C
0.00, 0.39 ± 0.03, 0.52 ± 0.03, 1.23 ± 0.03, 1.39 ± 0.03